Isomers, calculated energies in kcal/mol (gas phase, electronic energies; best shapes found; ±0.6 kcal/mol)

C=C1CCNC1CCl < C=NC(CCl)C(=C)C < CC1(/C=C\Cl)CCN1 < C[C@@]12CCN1[C@H]2CCl
0.0, 12.7, 19.7, 26.5

O=C1C=CN=C(O)C1 < O=C1CC=NC(=O)C1 < O=C1C=C(O)CC=N1 < O=C1CC(O)=CC=N1 < C=C1CC(N=C=O)O1
0.0, 5.0, 6.5, 7.6, 26.2

C/N=C1/[C@H](O)CC[C@@H]1O < CNC1=C(O)CCC1O < C/N=C/C(O)CCC=O < CCC(O)/C(C=O)=N\C < CCC(O)/C(C=O)=N/C < CN[C@@]12O[C@@H]1CC[C@@H]2O
0.0, 0.6, 3.8, 6.4, 8.7, 11.6

CC(F)BC(=C=O)C(C)(C)F < B/C(C(=O)C(C)(C)F)=C(\C)F < C/C(F)=C/C1=[O+][BH-]1C(C)(C)F < C/C(F)=C(\[BH2-]C(C)(C)F)C#[O+]
0.0, 13.5, 19.5, 31.1

CSC(=O)C[O-] < C=C([O-])S(C)=O < C=C(OC)S[O-] < C=S(=O)=C(C)[O-] < C=C([O-])[S+]([CH2-])O < [CH-]=C(O)S(C)=O
0.0, 5.1, 22.9, 24.9, 27.6, 50.4

C=CC(=S)C#N < N#CC1=CCS1 < [C-]#[N+]/C=C1/CS1 < N=C=C1C=CS1 < N#C[C-]1CC=[S+]1
0.0, 2.8, 29.4, 30.1, 37.5

C[C@@H]1C(=O)/C(=N/O)C2=N[C@@]21C < C=CN=C=C(N=O)/C(O)=C/C < C[C@@H]1C(=O)C(N=O)=C=N[C@@H]1C
0.0, 1.4, 2.8

CC1=C(C)/C(=C/N)N=C1 < C=C=C(C)/C=N/C=C\N < CC1=C[C@@]1(C)[C@@H](N)C#N < CC1=C[C@@]1(C)[C@H](N)C#N < C=C=C(C)/C=N\C=C\N < C/C=C(C)/C=N/C#CN < CC1=C(C)C1N=C=CN
0.0, 42.3, 48.8, 49.5, 51.8, 53.4, 77.4

CC1(C)SC(=S)[SiH2]C1O < C[C@@H]1CSC(=S)[SiH2][C@@H]1O < C[C@@H]1CSC(=S)[SiH2][C@H]1O < C=C1CC(S)(S)[SiH2]C1O < C=C(C)C(O)[SiH2]C(=S)S
0.0, 1.9, 2.2, 15.0, 17.4

C=CN1CCC1=O < C/C=N/CC=C=O < C/C=N\CC=C=O < C=CNCC=C=O < C=CN1CC=C1O
0.0, 15.2, 18.7, 19.3, 35.3